Lowest calculated barriers found (gas phase, no zero-point energy; relative to the pair in contact; products in contact; ±0.5 kcal/mol)

From CC(=O)CBr.C[O-]

| product | barrier (kcal/mol) | reaction energy (kcal/mol) | kind |
|---|---|---|---|
| C/C([O-])=C\Br.CO | 0.6 | -10.8 | hydrogen transfer between molecules |